Lowest calculated barriers found (electronic energies, gas phase; relative to separate molecules; products in contact)

# CS(=O)C(C=O)/C=C/C(F)F
→ C[S+](O)C(/C=C/C(F)F)=C/[O-]: reaction energy 10 ± 1 kcal/mol   Ea = 44 ± 1 kcal/mol
→ [CH2-][S+](O)C(C=O)/C=C/C(F)F: reaction energy 28 ± 1 kcal/mol   Ea = 52 ± 1 kcal/mol
→ CS(=O)C(/C=C/C(F)F)=C/O: reaction energy 1 ± 1 kcal/mol   Ea = 69 ± 1 kcal/mol

* * *

# CC(Cl)=C=O.CC1C(O)=C1S
→ C/C=C(\S)C(=O)/C(O)=C(\C)Cl: reaction energy -74 ± 1 kcal/mol   Ea = 10 ± 1 kcal/mol
→ CC(Cl)C#[O+].CC1C(O)=C1[S-]: reaction energy 19 ± 2 kcal/mol   Ea = 24 ± 2 kcal/mol
→ C[C@@H]1C(S)=C1OC(=O)[C@H](C)Cl: reaction energy -39 ± 1 kcal/mol   Ea = 31 ± 1 kcal/mol
→ CC1=C(O)[C@@]1(S)[C@](C)(Cl)C=O: reaction energy -39 ± 1 kcal/mol   Ea = 37 ± 1 kcal/mol